Calculated reactions (gas phase, no zero-point energy; relative to separate molecules; closed-shell steps only; machine-learned potential)

Reactions of C=CS/C=C/S.CSCN=S

| product | barrier (kJ/mol) |
|---|---|
| CS/C=N/SCCS/C=C/S | 54 ± 9 |
| CS/C=N/SC(C)S/C=C/S | 70 ± 9 |
| CS/C=N\SC(C)S/C=C/S | 71 ± 9 |
| C=CN(CSC)SC(S)C=S | 139 ± 9 |

* * *

Reactions of CC1CCC=C1N

| product | barrier (kJ/mol) |
|---|---|
| CC1CCCC1=N | 297 ± 2 |
| C.NC1=CCC=C1 | 337 ± 2 |

* * *

Reactions of CC(O)(O)/C=C/O

| product | barrier (kJ/mol) |
|---|---|
| CC(=O)/C=C/O.O | 177 ± 1 |
| CC(O)(O)CC=O | 255 ± 1 |
| C=CO.CC(=O)O | 304 ± 1 |
| CC(O)=C=CO.O | 316 ± 1 |
| C.O=C(O)/C=C/O | 333 ± 1 |
| CC(O)(O)C=C=O.[H][H] | 395 ± 1 |